[4+2] cycloaddition: 6 computed examples (gas phase, electronic energies; relative to separate molecules; from a machine-learned potential)

(reaction energy, barrier; eV)
C/N=N\CCS.C1=CN=CC1>>CN1[C@@H]2C=N[C@@H](C2)N1CCS  -0.87 ± 0.03  0.62 ± 0.03
C=CC1=CB1.S=C1SC12CS2>>B1C2=CCS[C@@]3(S[C@@]34CS4)[C@H]12  -0.69 ± 0.03  0.95 ± 0.04
C=CC(C)(C)Cl.O=CC1=CCO1>>CC(C)(Cl)[C@@H]1C[C@@H]2COC2=CO1  -1.18 ± 0.04  1.05 ± 0.09
C#C/C(O)=N\C.C1=CCSC=C1>>C/N=C(/O)C1=C[C@@H]2C=C[C@H]1CS2  -2.20 ± 0.04  1.05 ± 0.04
C#CC(=C)OC.C1=NOCN1>>COC1=C=CC2NCON2C1  -0.21 ± 0.03  1.60 ± 0.03
C#CC#CC.N#CC/C=N/O>>CC1=C=C=CN=C1C/C=N/O  -0.73 ± 0.03  1.70 ± 0.03